Lowest calculated barriers found (electronic energies, gas phase; products apart; closed-shell steps only)

Reactions of C=C(SC(C)O)C(=C)C(C)=O
→ C=C(C(C)=O)C(C)=S.C=CO: Ea = 201 ± 3 kJ/mol; energy change 76 ± 3 kJ/mol
→ C=C(S)C(=C)C(C)=O.CC=O: Ea = 215 ± 3 kJ/mol; energy change 54 ± 3 kJ/mol
→ C=C(SC(C)O)C1=C(C)OC1: Ea = 217 ± 3 kJ/mol; energy change 82 ± 3 kJ/mol
→ C=C1S[C@H](C)O[C@]1(C)C(C)=O: Ea = 228 ± 3 kJ/mol; energy change -71 ± 3 kJ/mol
Reactions of C=C1CCCC(O)=C1N
→ CC1=C(N)C(O)=CCC1: Ea = 304 ± 3 kJ/mol; energy change 18 ± 3 kJ/mol
Reactions of CN[C@]1(C#N)S[C@]1(C)ON
→ C/N=C(\C#N)C(C)(S)ON: Ea = 99 ± 3 kJ/mol; energy change -10 ± 3 kJ/mol
→ C=N.CC1(ON)SC1=C=N: Ea = 328 ± 3 kJ/mol; energy change 223 ± 3 kJ/mol
→ C/N=C1/C=NSC1(C)ON: Ea = 400 ± 9 kJ/mol; energy change 8 ± 3 kJ/mol
→ C#N.C/N=C1\SC1(C)ON: Ea = 403 ± 9 kJ/mol; energy change 103 ± 3 kJ/mol